Isomers by computed energy, kcal/mol (gas phase, no zero-point energy; best shapes found; from a machine-learned potential)

isomer,energy
N=C1C=CCCC1,0
NC1=CC=CCC1,3 ± 1
NC1=CCCC=C1,5 ± 1
NC1=CC[C@@H]2C[C@H]12,16 ± 1
N[C@@]12C=CC[C@@H]1C2,20 ± 1
N[C@@H]1[C@H]2C=CC[C@@H]12,21 ± 1
N=C1[C@H]2CCC[C@@H]12,28 ± 1

isomer,energy
CC(=N)C(=C=CN)CO,0
C/C(N)=C(/C#CN)CO,5 ± 1
C=C(N)C(=C=CN)CO,6 ± 1
CC(N)C(=C=C=N)CO,15 ± 1

isomer,energy
CCCC(N)(C#N)C(=O)OC,0
CCCO/C(OC)=C(/N)C#N,31 ± 1
CCCOC([C]N)(C#N)OC,68 ± 1
CCCO/C(OC)=C(/[NH-])C#[NH+],92 ± 2

isomer,energy
CC1=NCC2=CC(=N)C1N2,0
CC1=NCC2=NC1C(=N)C2,7 ± 1
CC1=[NH+]CC2=CC(=N)C1[N-]2,40 ± 1

isomer,energy
CC(=C=S)C(C)[SiH3],0
CC=C=C([SiH3])SC,7 ± 1
CSC#CC(C)[SiH3],13 ± 1

isomer,energy
C/C=C/CC(=O)SC,0
C/C=C/C(C=O)SC,14 ± 1
C=C[C@@H]1C[C@@]1(O)SC,29 ± 1
C=C[C@@H]1C[C@]1(O)SC,29 ± 1